Easiest reactions found, calculated (gas phase, no zero-point energy; relative to separate molecules; closed-shell steps only; ±3 kJ/mol)

CC/C(CP)=C1/CC1CNC
- CCC(=C/P)/C(C)=C\CNC: barrier 263 kJ/mol, reaction energy -68 kJ/mol

---

OC=C=C1CO1.SCNOCS
- O/C=C(\SCNOCS)C1CO1: barrier 208 kJ/mol, reaction energy -183 kJ/mol